Calculated relative energies of isomers, kJ/mol (gas phase, electronic energies; best shapes found; ±3 kJ/mol)

CCC1CCCNS1  0
CCC(S)CCC=N  25
CCC1CCC[NH+]1[S-]  62
C=NSC(CC)CC  66

---

CCC(C)(C=N)CC[SiH3]  0
C/C(=C\N)C(C)CC[SiH3]  7
C=C(CC[SiH3])C(N)CC  23
C[C@@H]1[C@@H](N)[C@]1(C)CC[SiH3]  45
C[C-]1[C@@H]([NH3+])[C@]1(C)CC[SiH3]  349

---

O=C(Cl)c1cscc1Br  0
O=C=C1C(Br)=CSC1Cl  128
O=C(Cl)C1C(=S)C=C1Br  161
O=C(Cl)C1=CC(=S)C1Br  164
O=C(Cl)C1=C(Br)[C@@H]2S[C@H]12  222
O=C(Cl)[C@]12S[C@H]1C=C2Br  239
ClC1=C2C(Br)=CSC2O1  276
ClC1=C2C(Br)=CC2SO1  341

---

CCC(Cl)(Cl)PCC=O  0
CCC(Cl)(Cl)P/C=C/O  19
CCC(Cl)(Cl)/P=C/CO  57
CCC(Cl)=[PH](Cl)/C=C/O  64